Calculated reaction energies (gas phase, electronic energies; reactants and products apart; closed-shell steps only; machine-learned potential, ±0.03 eV)

{
  "reactant": "CON(C(=O)F)C(O)(O)C#N",
  "reactions_ev": [
    {
      "product": "CO/N=C(/O)F.N#CC(=O)O",
      "reaction_energy": 0.6
    },
    {
      "product": "C#N.CON(C(=O)O)C(=O)F",
      "reaction_energy": -0.14,
      "type": "loss of hydrogen cyanide"
    },
    {
      "product": "CON(C(=O)F)C(=O)C#N.O",
      "reaction_energy": 0.28,
      "type": "loss of water"
    },
    {
      "product": "C=O.N#CC(O)(O)/N=C(\\O)F",
      "reaction_energy": -0.56,
      "type": "loss of formaldehyde"
    },
    {
      "product": "N#CC(O)(O)N(CO)C(=O)F",
      "reaction_energy": -1.99
    }
  ]
}

---

{
  "reactant": "C=N/C(O)=C(\\F)SCC",
  "reactions_ev": [
    {
      "product": "C=[NH+]/C([O-])=C(\\F)SCC",
      "reaction_energy": 0.7,
      "type": "[1,3] hydrogen shift"
    },
    {
      "product": "C=C.C=NC(O)C(F)=S",
      "reaction_energy": 0.97,
      "type": "loss of ethylene"
    },
    {
      "product": "CC/[S+]=C(F)/C([O-])=N/C",
      "reaction_energy": 1.07,
      "type": "[1,4] hydrogen shift"
    },
    {
      "product": "C=NC(=O)C(F)=S.CC",
      "reaction_energy": 0.37,
      "type": "loss of ethane"
    },
    {
      "product": "C/N=C(\\O)[C@]1(F)S[C@@H]1C",
      "reaction_energy": -0.48
    }
  ]
}

---

{
  "reactant": "CCSCOCS",
  "reactions_ev": [
    {
      "product": "C=S.CCSCO",
      "reaction_energy": 0.77
    },
    {
      "product": "C=S.CCOCS",
      "reaction_energy": 1.09
    }
  ]
}

---

{
  "reactant": "CNC(=O)S.CN[C@H]1O[C@H]1O",
  "reactions_ev": [
    {
      "product": "CNC(=O)O[C@@H]1O[C@@H]1NC.S",
      "reaction_energy": -0.08
    }
  ]
}

---

{
  "reactant": "CS[SiH2]Cc1ccc(Cl)cc1",
  "reactions_ev": [
    {
      "product": "C=S.[SiH3]Cc1ccc(Cl)cc1",
      "reaction_energy": 2.22
    }
  ]
}

---

{
  "reactant": "CP1C(=O)C=C1C(C)(N)Cl",
  "reactions_ev": [
    {
      "product": "CC(=N)C1=CC(=O)P1C.Cl",
      "reaction_energy": 0.64,
      "type": "loss of hydrogen chloride"
    },
    {
      "product": "C/C(N)=C(/C=C=O)P(C)Cl",
      "reaction_energy": -0.69
    },
    {
      "product": "C#CC(C)(N)Cl.CP=C=O",
      "reaction_energy": 2.01,
      "type": "retro-[2+2] cycloaddition"
    },
    {
      "product": "C=C(N)C1=CC(=O)P1C.Cl",
      "reaction_energy": 0.7,
      "type": "loss of hydrogen chloride"
    },
    {
      "product": "COC1=PC(C(C)(N)Cl)=C1",
      "reaction_energy": 1.81,
      "type": "[1,3] shift of a group"
    }
  ]
}